Computed reactions and barriers (gas phase, electronic energies; products apart; machine-learned potential, ±0.6 kcal/mol)

C#CC/C(=N/[OH:2])[CH2:1][OH:3] → C#CCC(N=[O:2])=[CH2:1].[OH2:3] (loss of water): broken C1–O3, O2–H4; formed O3–H4; Ea = 49 kcal/mol, ΔE 25 kcal/mol

OC/[C:3](C[C:2]#[CH:1])=N\[OH:4] → OC[C:3]1(N=[O:4])C[C:2]1=[CH2:1] (rearrangement): broken O4–H5; formed C1–H5, C2–C3; Ea = 63 kcal/mol, ΔE 17 kcal/mol

O/N=C(/C[C:2]#[CH:1])C[OH:3] → O/N=C1/C[CH:2]=[CH:1][O:3]C1 (rearrangement): broken O3–H4; formed C1–O3, C2–H4; Ea = 81 kcal/mol, ΔE -26 kcal/mol

C#CC/[C:1](=N/O)[CH2:2][OH:3] → C#CC/[CH:1]=N/O.[CH2:2]=[O:3] (loss of formaldehyde): broken C1–C2, O3–H4; formed C1–H4; Ea = 98 kcal/mol, ΔE 23 kcal/mol